Isomers by computed energy, kcal/mol (gas phase, electronic energies; best shapes found; ±0.6 kcal/mol)

CC1=C(CCl)OC(C)O1  0
CC1=C(CCl)OCCO1  5
C=COC(C)C(=O)CCl  9
CC1OCCO/C1=C\Cl  11
CC1OCCO/C1=C/Cl  13
C/C=C(\CCl)OCC=O  13
C=COC(C)/C(O)=C\Cl  19